CN(C)/C=C\Br with 6 partners: lowest computed barriers found (gas phase, electronic energies; relative to separate molecules; products apart, ions in contact; closed-shell steps only; ±0.6 kcal/mol)

dimethylborane: CB(C)C(CBr)N(C)C, barrier 15.7 kcal/mol, ΔE -31.1 kcal/mol
vinyl alcohol: CN(C)C(CBr)CC=O, barrier 18.1 kcal/mol, ΔE -30.9 kcal/mol
dimethylamine: CN(C)/C=C\[NH+](C)C.[Br-], barrier 34.5 kcal/mol, ΔE -7.3 kcal/mol
water: CN(C)C(O)CBr, barrier 39.0 kcal/mol, ΔE -17.9 kcal/mol
trimethylamine: CN(C)CC(CBr)N(C)C, barrier 79.0 kcal/mol, ΔE -22.9 kcal/mol
trimethylphosphine: C.CN(C)/C(=C\Br)P(C)C, barrier 101.9 kcal/mol, ΔE -1.2 kcal/mol